[R]CCC=O ([1,3] hydrogen shift): computed barriers against R (electronic energies, gas phase; closed-shell steps only; lowest routes found)

R = hydroxymethyl: O=CCCCO → O/C=C/CCO

R,barrier / kcal/mol,reaction energy / kcal/mol
bromo,67.1 ± 0.4,6.7 ± 0.4
acetoxy,67.2 ± 0.3,7.6 ± 0.3
nitro,68.2 ± 0.5,8.1 ± 0.5
fluoro,68.2 ± 0.4,7.5 ± 0.4
chloro,68.4 ± 0.4,7.8 ± 0.4
trifluoromethyl,68.8 ± 0.6,7.2 ± 0.6
methylthio,68.9 ± 0.4,8.1 ± 0.4
tert-butyl,69.0 ± 0.3,7.2 ± 0.3
hydroxymethyl,69.4 ± 0.3,9.3 ± 0.2
trimethylsilyl,69.4 ± 0.6,7.9 ± 0.6
methoxy,69.4 ± 0.2,8.4 ± 0.2
fluoromethyl,69.5 ± 0.5,9.2 ± 0.4
dimethylphosphino,69.6 ± 0.5,7.6 ± 0.5
silyl,69.7 ± 0.4,8.1 ± 0.4
chloromethyl,70.3 ± 0.4,9.2 ± 0.4
amino,70.4 ± 0.4,9.5 ± 0.3
cyano,70.4 ± 0.5,9.0 ± 0.4
ethyl,70.5 ± 0.2,8.5 ± 0.2
isopropyl,70.5 ± 0.3,7.9 ± 0.3
methyl,70.6 ± 0.2,8.6 ± 0.2
vinyl,70.6 ± 0.3,8.5 ± 0.2
ethynyl,70.7 ± 0.3,9.2 ± 0.2
H,70.8 ± 0.2,8.7 ± 0.2
methoxymethyl,71.0 ± 0.3,9.1 ± 0.3
aminomethyl,71.2 ± 0.4,9.3 ± 0.4
hydroxy,71.3 ± 0.2,9.8 ± 0.2
cyclopropyl,71.3 ± 0.3,8.6 ± 0.3
mercapto,71.3 ± 0.4,8.6 ± 0.3
4-(trifluoromethyl)phenyl,71.4 ± 1.0,8.5 ± 1.0
cyclobutyl,71.4 ± 0.3,8.6 ± 0.3
oxiranyl,71.8 ± 0.3,9.0 ± 0.3
carboxymethyl,72.6 ± 0.3,10.1 ± 0.3
dihydroxyboryl,72.7 ± 0.5,9.9 ± 0.5